Calculated start, saddle point and product (gas phase, no zero-point energy; ±0.6 kcal/mol)

NSC1=C(Cl)CC1S → C=C(Cl)/C(=C/S)SN (ring opening)

Reactant (Å):
N -0.940 -2.004 2.107
S 0.236 -0.796 2.034
C -0.017 -0.020 0.506
C -0.898 -0.025 -0.510
Cl -2.371 -0.851 -0.798
C -0.175 0.980 -1.360
C 0.853 1.017 -0.182
S 2.516 0.394 -0.518
H -0.835 -2.673 1.357
H -1.876 -1.624 2.094
H -0.703 1.917 -1.539
H 0.246 0.595 -2.287
H 0.903 1.973 0.336
H 2.952 1.483 -1.162

Transition state (Å), 28.5 kcal/mol above it:
N -0.613 -2.319 1.577
S 0.190 -0.883 1.962
C -0.034 0.161 0.582
C -1.070 0.273 -0.304
Cl -2.739 -0.052 0.004
C -0.548 0.812 -1.507
C 0.946 1.048 0.018
S 2.639 0.590 -0.022
H -0.215 -2.768 0.764
H -1.604 -2.173 1.441
H -1.128 1.508 -2.105
H 0.210 0.254 -2.038
H 0.743 2.106 0.014
H 3.115 1.806 -0.309

Product (Å), at -6.1 kcal/mol:
N -0.559 -2.379 0.940
S 0.236 -1.086 1.673
C 0.177 0.220 0.491
C -1.051 0.445 -0.281
Cl -2.538 0.414 0.623
C -1.087 0.647 -1.601
C 1.238 1.030 0.319
S 2.783 0.764 1.094
H -0.112 -2.681 0.086
H -1.540 -2.190 0.786
H -2.016 0.846 -2.112
H -0.170 0.608 -2.166
H 1.147 1.912 -0.301
H 3.380 1.816 0.528

Bond lengths, start to saddle to product (Å; atoms in order): C6–C7 1.56, 2.15, 3.04


COC(C)(C)C(C)(Cl)CO → C=C(CO)C(C)(C)OC.Cl (loss of hydrogen chloride)

Reactant (Å):
C 1.634 -1.640 1.477
O 1.102 -0.424 1.003
C 0.014 -0.510 0.083
C -1.038 -1.513 0.546
C 0.543 -0.938 -1.289
C -0.549 0.935 0.017
C -1.662 1.112 -1.001
Cl -1.250 1.354 1.645
C 0.563 1.966 -0.221
O 0.076 3.291 -0.240
H 1.944 -2.304 0.666
H 0.931 -2.170 2.120
H 2.512 -1.376 2.060
H -0.653 -2.527 0.462
H -1.331 -1.327 1.576
H -1.923 -1.449 -0.083
H 1.009 -1.917 -1.204
H -0.264 -1.026 -2.014
H 1.287 -0.241 -1.666
H -1.284 0.915 -2.003
H -2.501 0.453 -0.799
H -2.011 2.140 -0.971
H 1.341 1.835 0.528
H 0.988 1.795 -1.208
H -0.274 3.475 0.635

Transition state (Å), 45.1 kcal/mol above it:
C 1.709 -1.684 1.319
O 1.320 -0.505 0.639
C 0.117 -0.568 -0.105
C -1.028 -1.244 0.653
C 0.387 -1.277 -1.446
C -0.254 0.841 -0.428
C -1.448 1.148 -1.137
Cl -1.876 1.954 1.811
C 0.650 1.942 -0.025
O 0.095 3.205 -0.150
H 1.759 -2.547 0.651
H 1.040 -1.906 2.149
H 2.702 -1.486 1.707
H -0.791 -2.297 0.793
H -1.188 -0.750 1.608
H -1.950 -1.180 0.081
H 0.735 -2.285 -1.235
H -0.515 -1.346 -2.049
H 1.159 -0.754 -2.009
H -1.386 2.081 -1.693
H -1.950 0.327 -1.631
H -2.026 1.447 -0.186
H 1.033 1.722 0.972
H 1.512 1.847 -0.706
H -0.604 3.228 0.538

Product (Å), at 16.9 kcal/mol:
C 1.810 -1.697 1.146
O 1.322 -0.509 0.563
C 0.121 -0.619 -0.207
C -0.977 -1.324 0.586
C 0.407 -1.357 -1.514
C -0.285 0.819 -0.510
C -1.384 1.105 -1.214
Cl -2.313 2.286 1.992
C 0.620 1.915 0.004
O 0.162 3.213 -0.311
H 1.911 -2.506 0.421
H 1.178 -2.035 1.969
H 2.795 -1.459 1.538
H -0.729 -2.370 0.759
H -1.127 -0.833 1.547
H -1.912 -1.292 0.031
H 0.707 -2.387 -1.328
H -0.485 -1.374 -2.137
H 1.200 -0.848 -2.060
H -1.622 2.131 -1.455
H -2.036 0.329 -1.593
H -2.048 1.650 0.901
H 0.756 1.793 1.080
H 1.606 1.803 -0.446
H -0.475 3.475 0.359

Changing bonds at start, saddle and product (Å; atoms numbered as listed): C6–Cl8 1.82, 2.98, 3.54; C7–H22 1.09, 1.15, 2.28; Cl8–H22 2.84, 2.07, 1.29